Computed reactions, easiest found (gas phase, no zero-point energy; products apart; closed-shell steps only)

reaction, barrier, reaction energy (kcal/mol)
F/C(Cl)=C(/F)CS -> F[C@@H](Cl)[C@@]1(F)CS1 | 62.9 ± 2.1 | -6.7 ± 0.5
COC(C)CNCl -> COC1(C)CN1.Cl | 56.0 ± 0.6 | 1.4 ± 0.5
COC(C)CNCl -> COC(C)C=N.Cl | 56.6 ± 0.5 | -11.2 ± 0.5
COC(C)CNCl -> C=CCNCl.CO | 71.5 ± 0.5 | 21.3 ± 0.5
O=[N+]([O-])/C=[NH+]\[B-](F)(F)F -> F.O=[N+]1C=N[B-](F)(F)O1 | 34.2 ± 0.6 | 19.1 ± 0.6
O=[N+]([O-])/C=[NH+]\[B-](F)(F)F -> [O-][N+]1=C[NH+]([B-](F)(F)F)O1 | 74.3 ± 2.1 | 49.5 ± 0.6